[1,2] hydrogen shift, calculated (gas phase, no zero-point energy; closed-shell steps only)

(barrier, reaction energy; kJ/mol)
C/C(=C\O)C1CCC1=S>>C/C(C=[OH+])=C1\CCC1[S-]  159 ± 3  144 ± 9
CN1NC=C1N=O>>C[N+]1=NC/C1=N\[O-]  168 ± 2  3 ± 2
ONCC(F)NO>>[O-][NH2+]CC(F)NO  204 ± 2  84 ± 2
CC1=NNC1C>>C[C-]1[NH+]=NC1C  212 ± 2  121 ± 2
CC1=NNC1C>>CC1=[NH+][N-]C1C  288 ± 2  120 ± 2
COC#CC[SiH2]C>>CO[C]/C=C\[SiH2]C  298 ± 2  106 ± 2
CCC1(OCN)C=NOC1>>CCC1(OCN)[C]NOC1  314 ± 3  151 ± 3
C[C@@H]1CC[C@H]2[SiH2]OC[C@@H]12>>C[C@@H]1CC[C@H]2[SiH-][OH+]C[C@@H]12  332 ± 3  225 ± 3
CO/C=[S+]\C>>CO[C][SH+]C  345 ± 1  229 ± 1
CN1C(Br)CC1(C)C>>[CH2-][NH+]1C(Br)CC1(C)C  357 ± 2  260 ± 2